Isomers by computed energy, kJ/mol (electronic energies, gas phase; best shapes found; machine-learned potential)

C=PN1CCC(S)C1=O < C1CC2SCPOC2=N1 < O=C1C2CCN1PCS2 < OC1=NCCC1SC=P < O=CC1CC=NPCS1 < OC1=C2CCN1PCS2
0, 3 ± 3, 21 ± 3, 85 ± 3, 87 ± 3, 212 ± 3

---

CC1(Br)C=CCN1 < CC1=C(Br)CCN1 < CC(=N)C1(Br)CC1 < C=[NH+][C-](C)C(=C)Br
0, 14 ± 2, 76 ± 2, 168 ± 2

---

NCN1CS1 < NN1CSC1 < C=[N+](N)C[S-]
0, 53 ± 1, 113 ± 1

---

O=C1CCC/C1=C/Cl < CCCC(=O)C#CCl < CCCC1=C(Cl)C1=O < CC/C=C(/O)C#CCl
0, 157 ± 2, 159 ± 2, 191 ± 2

---

C/N=C(/N)S/C(=N\C)C(C)=N < C=N[C@]1(N)S[C@@]1(NC)C(C)=N < CN=C=C(C)NN(C)C(N)=S
0, 47 ± 3, 122 ± 3

---

C=C(C(C)=O)C(O)O < O=C1CCC1C(O)O < C=C(O)C(=C)C(O)O < CC1(C(O)O)CC1=O
0, 14 ± 1, 52 ± 1, 103 ± 1